Computed reactions and their energies (electronic energies, gas phase; from a machine-learned potential, ±2 kcal/mol)

Reactant: NC1=CN=C=C1O
Product: NC1=CN=CC1=O
Reaction energy: -69.9 kcal/mol

Reactant: NC1=CN=C=C1O
Product: N=C1C=NC=C1O
Reaction energy: -64.7 kcal/mol